Lowest calculated barriers found (gas phase, no zero-point energy; relative to separate molecules; ±0.9 kcal/mol)

CSCN=C=O.Nc1ccccc1
- CSCNC(=O)C1C=CC=CC1=N: energy change +4.8 kcal/mol   barrier 31.5 kcal/mol
- CS/C=N\C(=O)C1C=CC(N)=CC1: energy change +17.9 kcal/mol   barrier 53.1 kcal/mol
- CSC/N=C(/O)C1C=CC=CC1=N: energy change +22.6 kcal/mol   barrier 56.1 kcal/mol
- CSC/N=C(\O)C1C=C=CC=C1N: energy change +68.7 kcal/mol   barrier 105.5 kcal/mol

C=CCN=C=O.Nc1ccccc1
- C=CC/N=C(/O)Nc1ccccc1: energy change -3.9 kcal/mol   barrier 37.5 kcal/mol
- N=C1C=CC=CC1CCCN=C=O: energy change +2.0 kcal/mol   barrier 40.2 kcal/mol
- C=CC/N=C1/O[C@@H]2C=C[C@H]1C=C2N: energy change +37.4 kcal/mol   barrier 66.5 kcal/mol

Nc1ccccc1.O=C=NCc1cccs1
- O=C(NCc1cccs1)Nc1ccccc1: energy change -23.0 kcal/mol   barrier 29.9 kcal/mol
- N=C1C=CC=C[C@@H]1[C@@]1(CN=C=O)CC=CS1: energy change +21.9 kcal/mol   barrier 49.8 kcal/mol